Isomers by computed energy, kcal/mol (electronic energies, gas phase; best shapes found; from a machine-learned potential, ±0.5 kcal/mol)

| isomer | energy |
|---|---|
| C=C1CC(C)=N[OH+]1 | 0.0 |
| C#CC/C(C)=[NH+]\O | 4.1 |
| C#CC/C(C)=N\[OH2+] | 26.6 |